Easiest reactions found, calculated (electronic energies, gas phase; products apart; closed-shell steps only; from a machine-learned potential)

reaction, barrier, reaction energy (kJ/mol)
COCN(C)C=O>>C=NC.COC=O  267 ± 2  +78 ± 2
COCN(C)C=O>>C/N=C/OCOC  271 ± 2  +72 ± 2
COCN(C)C=O>>CO/C=N/COC  318 ± 2  +80 ± 2
COCN(C)C=O>>C=O.CN(C)C=O  332 ± 2  +56 ± 2
COCN(C)C=O>>CN1COCC1O  355 ± 2  +35 ± 2
COCN(C)C=O>>C/N=C/OC.C=O  359 ± 2  +130 ± 2
COCN(C)C=O>>C/N=C\OC.C=O  359 ± 2  +148 ± 2
COCN(C)C=O>>CNCOC.[C-]#[O+]  360 ± 2  +69 ± 2
COCN(C)C=O>>CO[C@H]1[C@H](O)N1C  363 ± 9  +148 ± 2
COCN(C)C=O>>C=NC=O.COC  384 ± 2  +148 ± 2
COCN(C)C=O>>C=NCOC.C=O  388 ± 2  +185 ± 2
COCN(C)C=O>>C.CN(C=O)C=O  394 ± 9  -40 ± 2
COCN(C)C=O>>C.COCN=C=O  417 ± 2  +29 ± 2
CNC1=CC[SiH2]C1C>>C/N=C1/CC[SiH2]C1C  271 ± 2  +3 ± 2
CNC1=CC[SiH2]C1C>>C.CNC1=C[SiH2]C=C1  325 ± 9  +60 ± 2
CNC1=CC[SiH2]C1C>>CNC1=CC[SiH2]CC1  329 ± 2  -4 ± 2
CNC1=CC[SiH2]C1C>>C/C=C(/NC)C(C)=[SiH2]  390 ± 3  +176 ± 2
CNC1=CC[SiH2]C1C>>CC/C(=N/C)C1C[SiH2]1  403 ± 2  +120 ± 2
CNC1=CC[SiH2]C1C>>CC[SiH2]CC=C=NC  413 ± 3  +94 ± 2
CNC1=CC[SiH2]C1C>>CC[SiH2]CC#CNC  433 ± 9  +142 ± 2
O=C1C=NC1F>>O=C=C/N=C/F  112 ± 2  -23 ± 2
O=C1C=NC1F>>C#N.O=C=CF  175 ± 2  +73 ± 2
O=C1C=NC1F>>F[C@H]1O[C@]12C=N2  333 ± 2  +172 ± 2
O=C1C=NC1F>>[O-]/C=C/[N+]#CF  338 ± 2  +112 ± 2
O=C1C=NC1F>>O[C@]12[C]N1[C@@H]2F  406 ± 2  +243 ± 2
O=C1C=NC1F>>O[C@]12[C]N1[C@H]2F  417 ± 2  +258 ± 2